Calculated reactions and barriers (gas phase, no zero-point energy; reactants and products apart; machine-learned potential, ±0.6 kcal/mol)

reactant: [N+](#[CH:3])[O-:4].c1coc([C:1]#[CH:2])c1
product: c1coc(-[c:1]2[cH:2][cH:3]n[o:4]2)c1
bonds: formed C1–O4, C2–C3
barrier: 14 kcal/mol
reaction energy: -82 kcal/mol

reactant: C#Cc1c[cH:1][cH:2]o1.[N+](#[CH:3])[O-:4]
product: C#CC1=C[C@H:1]2[C@@H:2](O1)[CH:3]=N[O:4]2
bonds: formed C1–O4, C2–C3
barrier: 16 kcal/mol
reaction energy: -28 kcal/mol

reactant: C(c1ccco1)#[CH:1].[N+](#[CH:2])[O-:3]
product: C(c1ccco1)#[C:1][O:3]N=[CH2:2]
bonds: broken C1–H4; formed C1–O3, H4–C2
barrier: 39 kcal/mol
reaction energy: -14 kcal/mol

reactant: C#C[c:1]1cc[cH:2]o1.[O-][N+]#[CH:3]
product: C#C[C:1]1([C:3]#[N+][O-])C=C[CH2:2]O1
bonds: broken C3–H4; formed C1–C3, C2–H4
barrier: 44 kcal/mol
reaction energy: 4 kcal/mol

---

reactant: O=C1C[CH:2]([Br:3])C=C[CH2:1]1
product: O=C1C[CH:2]=CC=[CH:1]1.[BrH:3]
bonds: broken C1–H4, C2–Br3; formed Br3–H4
barrier: 37 kcal/mol
reaction energy: 14 kcal/mol

reactant: BrC1C=CCC(=[O:1])[CH2:2]1
product: BrC1C=CCC([OH:1])=[CH:2]1
bonds: broken C2–H3; formed O1–H3
barrier: 67 kcal/mol
reaction energy: 6 kcal/mol

reactant: BrC1C=C[CH2:2]C(=[O:1])C1
product: BrC1C=C[CH:2]=C([OH:1])C1
bonds: broken C2–H3; formed O1–H3
barrier: 67 kcal/mol
reaction energy: 5 kcal/mol

reactant: Br[CH:4]1C=[CH:3]C[C:2](=[O:1])C1
product: Br[C:4]1=C[C@@H:3]2C[C@:2]2([OH:1])C1
bonds: broken C4–H5; formed O1–H5, C2–C3
barrier: 75 kcal/mol
reaction energy: 25 kcal/mol

reactant: O=[C:1]1CC=C[CH:2](Br)[CH2:3]1
product: O=[CH:1]C/C=C\[C:2](Br)=[CH2:3]
bonds: broken C1–C3, C2–H4; formed C1–H4
barrier: 80 kcal/mol
reaction energy: 27 kcal/mol

reactant: O=[C:1]1[CH2:2]C=CC(Br)[CH2:3]1
product: O=[C:1]=[CH:3]C(Br)/C=C\[CH3:2]
bonds: broken C1–C2, C3–H4; formed C2–H4
barrier: 90 kcal/mol
reaction energy: 26 kcal/mol